[4+2] cycloaddition, calculated (electronic energies, gas phase; relative to separate molecules; ±0.8 kcal/mol)

barrier, reaction energy in kcal/mol
Nc1ccccc1.O=C=COC(F)(F)F → N[C@]12C=C[C@H](C=C1)O/C2=C/OC(F)(F)F: 32, 11
O=C=CC=O.Oc1ccccc1 → O=C1C=CO[C@@]2(O)C=CC=C[C@@H]12: 26, -1
COC(=O)C=C=O.c1ccoc1 → COC(=O)[C@@H]1C(=O)[C@H]2C=C[C@@H]1O2: 32, -7
O=C=CCl.c1c[nH]cn1 → Cl/C=C1/O[C@@H]2N=C[C@H]1N2: 16, 3
CC#C/C=C/N(C)C.c1c[nH]cn1 → CC1=C=C[C@@H](N(C)C)[C@H]2N=CN[C@@H]12: 36, 10
O=C=CC1CO1.c1ccncc1 → O=C1[C@@H]2C=C[C@@H](N=C2)[C@H]1[C@H]1CO1: 38, -10
C=CC=C.CS(=O)C=C=O → C=CC1CC([O-])=C[S+](C)O1: 30, -12
C=CC=C=O.c1ccncc1 → O=C=CC1CC2C=CN1C=C2: 41, 17
CS(=O)(=O)C=C=O.c1ccncc1 → CS1(=O)=CC(=O)C2N=CC=CC2O1: 54, 31
C1=CCC=C1.O=C=Cc1ccncc1 → O=C=C[C@@]12C=CN=C[C@@H]1[C@@H]1C=C[C@H]2C1: 35, 8